Isomers, calculated energies in kcal/mol (electronic energies, gas phase; best shapes found; from a machine-learned potential, ±0.5 kcal/mol)

| isomer | energy |
|---|---|
| [SiH3]NC=C=S | 0 |
| N=C([SiH3])C=S | 3 |
| NC([SiH3])=C=S | 7 |
| [SiH3]C1=C(S)N1 | 49 |

| isomer | energy |
|---|---|
| N/C=C\C=S | 0 |
| C=C=CSN | 35 |
| C#CCSN | 38 |

| isomer | energy |
|---|---|
| C=C1C[C@@H](C)N[C@@H]1C | 0 |
| C/C=C(/C)CCC=N | 7 |
| C/C=C(\C)CCC=N | 8 |
| C=C(C)C(C)/N=C/C | 8 |
| C=CNC(C)C(=C)C | 13 |

| isomer | energy |
|---|---|
| O=C1C=C[SiH2]CC1 | 0 |
| O=C1CC[Si@@H]2C[C@H]12 | 12 |
| CC[SiH2]C=C=C=O | 41 |
| OC1=C=C[SiH2]CC1 | 41 |
| C#CC(=O)CC[SiH3] | 44 |
| OC1=C2C[SiH]2CC1 | 58 |
| O[C@@H]1CC[Si@@H]2C=C12 | 60 |